Calculated reaction path (electronic energies, gas phase; from a machine-learned potential, ±0.7 kcal/mol)

C[C@H](O)[C@]1(S)CNSC1 → CNSCC(=S)C(C)O

Reactant (Å):
C 1.05 1.81 0.41
C -0.09 1.24 -0.40
O -1.26 1.89 0.06
C -0.23 -0.29 -0.30
S -1.76 -0.84 -1.15
C -0.22 -0.85 1.13
N -0.02 -2.29 1.07
S 1.27 -2.51 -0.05
C 0.91 -1.02 -1.05
H 0.81 1.76 1.47
H 1.19 2.85 0.15
H 1.99 1.28 0.24
H 0.07 1.47 -1.46
H -1.96 1.72 -0.58
H -2.62 -0.44 -0.21
H -1.14 -0.61 1.67
H 0.63 -0.42 1.68
H -0.85 -2.71 0.67
H 0.62 -1.28 -2.06
H 1.80 -0.40 -1.08

Transition state (Å), 70.6 kcal/mol above it:
C 0.96 1.85 0.38
C -0.12 1.32 -0.55
O -1.32 1.92 -0.15
C -0.28 -0.20 -0.58
S -1.83 -0.75 -1.43
C -0.35 -0.91 1.32
N -0.26 -2.27 1.08
S 1.04 -2.57 0.03
C 0.91 -1.03 -0.98
H 0.68 1.70 1.42
H 1.07 2.92 0.21
H 1.93 1.38 0.20
H 0.13 1.59 -1.58
H -2.02 1.48 -0.66
H -1.19 -0.56 0.14
H -1.24 -0.59 1.87
H 0.57 -0.45 1.65
H -1.13 -2.64 0.71
H 0.80 -1.32 -2.02
H 1.84 -0.48 -0.84

Product (Å), at +14.9 kcal/mol:
C 1.08 1.69 0.08
C 0.05 1.47 -1.02
O -1.00 2.37 -0.82
C -0.40 0.03 -1.15
S -1.98 -0.37 -1.19
C -0.66 -1.10 2.07
N -0.12 -2.13 1.18
S 1.22 -1.78 0.26
C 0.65 -1.01 -1.32
H 0.65 1.44 1.05
H 1.35 2.75 0.08
H 1.98 1.10 -0.07
H 0.54 1.68 -1.98
H -1.82 1.90 -1.00
H -1.07 -0.23 1.56
H -1.45 -1.55 2.68
H 0.13 -0.77 2.74
H -0.81 -2.71 0.73
H 0.28 -1.80 -1.97
H 1.57 -0.59 -1.73

Bond lengths, start to saddle to product (Å; atoms in order): C4–C6 1.54, 2.03, 3.43; S5–H15 1.34, 1.70, 2.90; C6–H15 2.78, 1.50, 1.09